Calculated start, saddle point and product (gas phase, electronic energies; ±0.5 kcal/mol)

CC(CS)N(C)C → C/C=C\S.CNC (loss of dimethylamine)

Reactant (Å):
C -0.710 -0.333 -1.379
C 0.516 -0.235 -0.476
C 1.513 0.824 -0.950
S 0.937 2.536 -1.148
N 0.228 -0.126 0.959
C -0.864 0.773 1.302
C -0.019 -1.432 1.545
H -1.285 0.591 -1.373
H -1.365 -1.142 -1.057
H -0.406 -0.539 -2.405
H 1.072 -1.173 -0.578
H 2.316 0.891 -0.219
H 1.948 0.510 -1.899
H 0.195 2.340 -2.243
H -0.711 1.747 0.848
H -1.847 0.390 0.989
H -0.884 0.894 2.384
H -0.163 -1.320 2.618
H 0.840 -2.081 1.382
H -0.914 -1.927 1.138

Transition state (Å), 57 kcal/mol above it:
C -1.015 0.052 -1.435
C 0.289 -0.235 -0.724
C 1.492 0.671 -0.925
S 1.196 2.339 -1.429
N 0.183 -0.115 0.829
C -0.992 0.568 1.372
C 0.485 -1.368 1.518
H -1.308 1.093 -1.320
H -1.828 -0.594 -1.099
H -0.864 -0.125 -2.499
H 0.579 -1.272 -0.901
H 1.148 0.543 0.648
H 2.307 0.205 -1.469
H 0.855 2.235 -2.734
H -1.096 1.536 0.891
H -1.894 -0.022 1.208
H -0.851 0.711 2.441
H 0.534 -1.193 2.591
H 1.453 -1.723 1.169
H -0.277 -2.119 1.308

Product (Å), at 14 kcal/mol:
C -0.525 0.372 -1.966
C 0.930 0.140 -1.707
C 1.913 1.023 -1.907
S 1.775 2.653 -2.543
N -0.297 -0.701 1.294
C -1.290 0.263 1.737
C -0.030 -1.710 2.306
H -0.821 1.387 -1.699
H -1.120 -0.320 -1.376
H -0.772 0.223 -3.019
H 1.216 -0.833 -1.327
H 0.561 -0.212 1.073
H 2.939 0.766 -1.680
H 0.514 2.567 -2.973
H -1.388 1.053 0.995
H -2.256 -0.234 1.833
H -1.051 0.721 2.705
H 0.247 -1.289 3.281
H 0.771 -2.364 1.968
H -0.923 -2.319 2.449

Changing bonds at start, saddle and product (Å; atoms numbered as listed): C2-N5 1.47, 1.56, 3.35; C3-H12 1.09, 1.62, 3.50; N5-H12 2.60, 1.18, 1.01


C=C(C)/C=C/Br → CC1=CC(Br)C1 (ring closure (ring of 4))

Reactant (Å):
C -0.180 0.551 -1.440
C 0.040 0.434 -0.125
C 0.868 1.421 0.645
C -0.539 -0.665 0.665
C -0.592 -1.921 0.226
Br -1.360 -3.312 1.234
H -0.828 -0.137 -1.965
H 0.270 1.353 -2.008
H 1.719 0.929 1.116
H 0.275 1.870 1.443
H 1.236 2.216 0.001
H -0.904 -0.434 1.659
H -0.198 -2.243 -0.725

Transition state (Å), 38 kcal/mol above it:
C -0.398 0.059 -1.142
C 0.044 0.426 0.159
C 0.807 1.664 0.511
C -0.278 -0.655 0.951
C -0.382 -1.710 0.017
Br -1.661 -3.108 0.265
H -1.439 -0.182 -1.290
H 0.130 0.383 -2.038
H 1.769 1.433 0.965
H 0.241 2.262 1.226
H 0.975 2.280 -0.371
H -0.462 -0.722 2.015
H 0.462 -2.068 -0.545

Product (Å), at 4 kcal/mol:
C -0.445 -0.267 -0.970
C 0.145 0.403 0.259
C 0.403 1.834 0.550
C 0.335 -0.752 0.918
C -0.159 -1.594 -0.216
Br -1.737 -2.680 0.167
H -1.504 -0.082 -1.137
H 0.104 -0.138 -1.903
H 0.837 1.961 1.539
H -0.525 2.405 0.500
H 1.085 2.260 -0.186
H 0.723 -1.012 1.891
H 0.544 -2.275 -0.686

Bond lengths, start to saddle to product (Å; atoms in order): C1-C5 3.01, 2.12, 1.55


N[C@H]1C=C(CF)[C@@H]1Br → N/C=C/C(=C/Br)CF (ring opening)

Reactant (Å):
N 0.285 -1.760 1.737
C -0.479 -0.875 0.900
C -0.097 0.588 0.963
C 0.096 0.710 -0.359
C 0.406 1.825 -1.278
F 1.524 1.504 -2.040
C -0.160 -0.741 -0.635
Br -1.630 -1.104 -1.861
H 0.018 -2.725 1.601
H 1.276 -1.674 1.553
H -1.540 -1.055 1.058
H -0.014 1.273 1.795
H 0.622 2.739 -0.726
H -0.420 1.998 -1.969
H 0.679 -1.335 -0.984

Transition state (Å), 22 kcal/mol above it:
N 0.179 -1.663 2.087
C -0.326 -0.840 1.110
C 0.243 0.440 0.828
C 0.142 0.587 -0.533
C 0.085 1.840 -1.326
F 1.029 1.823 -2.345
C -0.037 -0.745 -0.998
Br -1.168 -1.103 -2.499
H -0.300 -2.527 2.264
H 1.177 -1.721 2.172
H -1.370 -0.994 0.884
H 0.744 1.074 1.549
H 0.289 2.701 -0.692
H -0.894 1.958 -1.795
H 0.769 -1.458 -0.949

Product (Å), at -7 kcal/mol:
N 0.670 -1.049 2.616
C 0.093 -0.832 1.378
C 0.572 -0.009 0.432
C -0.112 0.219 -0.844
C -0.121 1.628 -1.361
F 1.113 2.219 -1.127
C -0.721 -0.785 -1.484
Br -1.762 -0.572 -3.044
H 0.432 -1.917 3.062
H 1.649 -0.830 2.689
H -0.856 -1.333 1.233
H 1.481 0.551 0.611
H -0.870 2.222 -0.835
H -0.312 1.665 -2.430
H -0.692 -1.806 -1.140

Changing bonds at start, saddle and product (Å; atoms numbered as listed): C2-C7 1.57, 2.13, 2.98